Computed reactions, easiest found (gas phase, no zero-point energy; products apart; closed-shell steps only; ±0.7 kcal/mol)

# C[Si](C)(C)[C@H]1CC[C@@H]1CO
1. C=C1CCC1[Si](C)(C)C.O; barrier 73.4 kcal/mol, ΔE = 9.9 kcal/mol  (loss of water)
2. C=C(C(C)CO)[Si](C)(C)C; barrier 74.5 kcal/mol, ΔE = -4.3 kcal/mol
3. C=[Si](C)C.OCC1CCC1; barrier 94.7 kcal/mol, ΔE = 52.7 kcal/mol


# CC(C)[C@H]1CC[C@H]1Br
1. Br.CC(C)C1C=CC1; barrier 59.1 kcal/mol, ΔE = 26.2 kcal/mol  (loss of hydrogen bromide)